Easiest reactions found, calculated (gas phase, no zero-point energy; relative to separate molecules; from a machine-learned potential, ±4 kJ/mol)

Start: C/C=C\N(C)P.NC(O)=C=C=S

| product | reaction energy (kJ/mol) | barrier (kJ/mol) | kind |
|---|---|---|---|
| CCC(NC(O)=C=C=S)N(C)P | -81 | 85 | addition |
| C/C=C\N(C)PC(S)=C=C(N)O | -39 | 188 | addition |